Calculated relative energies of isomers, kcal/mol (gas phase, electronic energies; best shapes found; machine-learned potential)

CCC#CC(O)([SiH2]O)C(C)=O < C=C(O)C(O)(C#CCC)[SiH2]O < CCC#C[C@@]1([SiH2]O)O[C@]1(C)O < C=C(O)OC(=C=CCC)[SiH2]O < CCC1=C=C([SiH2]O)C(C)(O)O1
0.0, 14.2 ± 0.8, 15.6 ± 0.8, 19.4 ± 0.8, 26.3 ± 0.8

C[C@@H]1[SiH2]S[C@@H](C#N)/C1=N\O < C[C@@H]1[SiH2]S[C@@H](C#N)[C@H]1N=O < C[C@H]1[C@H](N=O)[C@@H]2[C]N[Si@H]1S2 < C[C@H]([SiH]=S)[C@@H](C=C=N)N=O
0.0, 17.5 ± 0.7, 39.9 ± 0.7, 46.7 ± 0.7

O=c1occ(F)o1 < O=C(F)C1OC1=O < O=CC1(F)OC1=O < O=C1O[C]C(F)O1
0.0, 10.3 ± 0.5, 27.4 ± 0.5, 41.8 ± 0.5

CCOC(=S)C[SiH](N)F < CCO[Si@@H](N)[C@@H](F)C=S < CCOC(=S)C(F)[SiH2]N
0.0, 40.6 ± 0.6, 65.7 ± 0.6

CC(Cc1ccccc1)=[N+]=[N-] < C=C(Cc1ccccc1)N=N < CC1(Cc2ccccc2)N=N1 < C[C@@]12C[C@@]13C=CC=C[C@H]3N=N2 < C[N-][N+]#CCc1ccccc1
0.0, 3.8 ± 0.8, 4.3 ± 0.8, 21.3 ± 0.8, 27.3 ± 0.8

COC1=[O+][BH2-]C=C1C < B/C=C(\C)C(=O)OC < B/C=C(/C)C(=O)OC < BCC(=C)C(=O)OC < COC(=O)C1(C)BC1 < COC(=[OH+])C1(C)[BH-]=C1
0.0, 20.4 ± 0.6, 22.1 ± 0.6, 24.3 ± 0.6, 30.9 ± 0.6, 58.6 ± 0.6

CC1(SCS)NCCC(=O)O1 < C=NC(C)(OC(C)=O)SCS < C=NC(C)(OC(=C)O)SCS < C=NC(C)(OC(=C)O)[SH+]C[S-]
0.0, 16.0 ± 0.8, 40.2 ± 0.8, 76.1 ± 0.8

N#CC1=C=CC=C1F < N#CC1=C(F)CC#C1 < FC1=C2C3=NC32C=C1
0.0, 9.9 ± 2.1, 40.3 ± 2.1

N/C=C(\Cl)N=C=O < NC=C=NC(=O)Cl < N[C]C(Cl)N=C=O
0.0, 27.5 ± 0.5, 33.7 ± 0.5

CS(=O)(=[OH+])C/C=N\O < CS(=O)(O)=C/C=N\[OH2+] < CS(O)(=[OH+])=C/C=N\O
0.0, 35.2 ± 0.6, 38.3 ± 0.6